Computed reactions, easiest found (electronic energies, gas phase; relative to separate molecules; products apart, ions in contact; closed-shell steps only; machine-learned potential)

Reactant: NC1(O)CCC(=S)C1
Product: N.O=C1CCC(=S)C1
Reaction energy: +9.1 ± 0.6 kcal/mol
Barrier: 41.5 ± 0.6 kcal/mol

Reactant: NC1(O)CCC(=S)C1
Product: O[C@@]12CC[C@@](S)(C1)N2
Reaction energy: +17.9 ± 0.6 kcal/mol
Barrier: 55.5 ± 0.6 kcal/mol

Reactant: NC1(O)CCC(=S)C1
Product: N=C1CCC(=S)C1.O
Reaction energy: +13.8 ± 0.6 kcal/mol
Barrier: 56.9 ± 0.6 kcal/mol

Reactant: NC1(O)CCC(=S)C1
Product: N[C@@]12CC[C@@](S)(C1)O2
Reaction energy: +17.3 ± 0.6 kcal/mol
Barrier: 58.5 ± 0.6 kcal/mol

Reactant: NC1(O)CCC(=S)C1
Product: NC1=CCC(=S)C1.O
Reaction energy: +14.0 ± 0.6 kcal/mol
Barrier: 59.8 ± 0.6 kcal/mol

Reactant: NC1(O)CCC(=S)C1
Product: NC1(O)CC=C(S)C1
Reaction energy: +3.7 ± 0.6 kcal/mol
Barrier: 62.7 ± 0.6 kcal/mol

Reactant: NC1(O)CCC(=S)C1
Product: NC1(O)C=C(S)CC1
Reaction energy: +3.2 ± 0.6 kcal/mol
Barrier: 63.4 ± 0.6 kcal/mol

Reactant: C#CCCC(CN)C(=C)C
Product: C=C(C)C(=C)CN.C=C=C
Reaction energy: +20.1 ± 0.7 kcal/mol
Barrier: 55.4 ± 0.7 kcal/mol

Reactant: C#[N+][O-].C=C[SiH3]
Product: [SiH3]C1CC=NO1
Reaction energy: -42.4 ± 0.4 kcal/mol
Barrier: 10.2 ± 0.5 kcal/mol

Reactant: C#[N+][O-].C=C[SiH3]
Product: [SiH3]C1C=NOC1
Reaction energy: -43.8 ± 0.4 kcal/mol
Barrier: 10.9 ± 0.5 kcal/mol

Reactant: C#[N+][O-].C=C[SiH3]
Product: C=C[SiH2]ON=C
Reaction energy: -59.1 ± 0.4 kcal/mol
Barrier: 20.2 ± 0.5 kcal/mol

Reactant: C#[N+][O-].C=C[SiH3]
Product: C=[N+]([O-])CC=[SiH2]
Reaction energy: -2.2 ± 0.4 kcal/mol
Barrier: 39.4 ± 0.4 kcal/mol

Reactant: C#[N+][O-].C=C[SiH3]
Product: C=NO/C=C\[SiH3]
Reaction energy: -27.9 ± 0.4 kcal/mol
Barrier: 44.2 ± 2.0 kcal/mol

Reactant: C#[N+][O-].C=C[SiH3]
Product: C=NOC(=C)[SiH3]
Reaction energy: -24.9 ± 0.4 kcal/mol
Barrier: 47.5 ± 0.5 kcal/mol

Reactant: C#[N+][O-].C=C[SiH3]
Product: C=C[SiH2]C#[N+][O-].[H][H]
Reaction energy: -10.4 ± 0.4 kcal/mol
Barrier: 53.9 ± 0.5 kcal/mol

Reactant: C=COC(C)=O.C=P
Product: CC(=O)CPCC=O
Reaction energy: -30.5 ± 0.6 kcal/mol
Barrier: 26.1 ± 0.6 kcal/mol

Reactant: C=COC(C)=O.C=P
Product: C=COC(=C)OPC
Reaction energy: -7.4 ± 0.6 kcal/mol
Barrier: 30.4 ± 0.6 kcal/mol

Reactant: C=COC(C)=O.C=P
Product: C=PC(C)OC(C)=O
Reaction energy: -27.2 ± 0.6 kcal/mol
Barrier: 32.9 ± 0.6 kcal/mol

Reactant: C=COC(C)=O.C=P
Product: C=COPCC(C)=O
Reaction energy: -23.8 ± 0.6 kcal/mol
Barrier: 36.5 ± 0.6 kcal/mol

Reactant: C=COC(C)=O.C=P
Product: C=COC1(C)CPO1
Reaction energy: -14.5 ± 0.6 kcal/mol
Barrier: 39.8 ± 0.6 kcal/mol

Reactant: C=COC(C)=O.C=P
Product: C=COC(=C)OCP
Reaction energy: +14.9 ± 0.6 kcal/mol
Barrier: 43.3 ± 0.6 kcal/mol

Reactant: C#CC=C.CCO
Product: C=C/C=C/OCC
Reaction energy: -32.9 ± 0.3 kcal/mol
Barrier: 49.6 ± 0.3 kcal/mol

Reactant: C#CC=C.CCO
Product: C#CCCOCC
Reaction energy: -15.7 ± 0.3 kcal/mol
Barrier: 51.7 ± 0.3 kcal/mol

Reactant: C#CC=C.CCO
Product: C=C=CCOCC
Reaction energy: -15.5 ± 0.3 kcal/mol
Barrier: 52.1 ± 0.3 kcal/mol

Reactant: C#CC=C.CCO
Product: CC=C=COCC
Reaction energy: -18.3 ± 0.3 kcal/mol
Barrier: 56.5 ± 0.3 kcal/mol

Reactant: CC(C=O)C=O.COOC
Product: CO.COC(=O)C(C)C=O
Reaction energy: -79.1 ± 0.4 kcal/mol
Barrier: 39.9 ± 2.0 kcal/mol

Reactant: C=CN.FB(F)F
Product: NC(F)CB(F)F
Reaction energy: +11.6 ± 0.5 kcal/mol
Barrier: 18.0 ± 0.5 kcal/mol

Reactant: C=CN.FB(F)F
Product: F.N/C=C/B(F)F
Reaction energy: +20.8 ± 0.5 kcal/mol
Barrier: 39.0 ± 0.5 kcal/mol

Reactant: C=CN.FB(F)F
Product: [NH3+]/C=C\[B-](F)(F)F
Reaction energy: +12.6 ± 0.5 kcal/mol
Barrier: 60.5 ± 0.5 kcal/mol

Reactant: C=CC(F)(F)F.C=CN(C)C
Product: C[NH+](C)[CH-]C/C=C\C(F)(F)F
Reaction energy: +34.0 ± 0.8 kcal/mol
Barrier: 62.0 ± 0.8 kcal/mol

Reactant: C=CC(F)(F)F.C=CN(C)C
Product: C/N=C/CCC(C)C(F)(F)F
Reaction energy: -38.0 ± 0.8 kcal/mol
Barrier: 70.9 ± 0.8 kcal/mol

Reactant: C=CC(F)(F)F.C=CN(C)C
Product: C=CC(F)(F)CC=[N+](C)C.[F-]
Reaction energy: +17.2 ± 0.8 kcal/mol
Barrier: 74.2 ± 0.8 kcal/mol

Reactant: C=C(C)CC(CC)CN
Product: CCC1CNC(C)(C)C1
Reaction energy: -14.2 ± 0.6 kcal/mol
Barrier: 54.7 ± 0.7 kcal/mol

Reactant: C=C(C)CC(CC)CN
Product: C/C=C\CN.C=C(C)C
Reaction energy: +22.0 ± 0.6 kcal/mol
Barrier: 59.2 ± 0.6 kcal/mol

Reactant: C=C(C)CC(CC)CN
Product: C=C(C)CCCC.C=N
Reaction energy: +21.1 ± 0.6 kcal/mol
Barrier: 104.8 ± 0.6 kcal/mol

Reactant: C=C(C)CC(CC)CN
Product: C[C@@H]1CCC[C@@H](CN)C1
Reaction energy: -19.4 ± 0.6 kcal/mol
Barrier: 106.0 ± 0.7 kcal/mol

Reactant: C=CC(=C)C.C=CCC=C
Product: C=CCC1CCC=C(C)C1
Reaction energy: -44.6 ± 0.4 kcal/mol
Barrier: 25.0 ± 0.5 kcal/mol

Reactant: C=CC(=C)C.C=CCC=C
Product: C=CCC1CC=C(C)CC1
Reaction energy: -44.1 ± 0.4 kcal/mol
Barrier: 25.4 ± 0.4 kcal/mol

Reactant: C=CC(=C)C.C=CCC=C
Product: C=C/C=C/CCCC(=C)C
Reaction energy: -25.9 ± 0.4 kcal/mol
Barrier: 33.3 ± 0.4 kcal/mol

Reactant: C=CC(=C)C.C=CCC=C
Product: C=C=C(C)CCCCC=C
Reaction energy: -9.8 ± 0.4 kcal/mol
Barrier: 42.1 ± 0.4 kcal/mol

Reactant: CC(C)(C)/C=C/C(F)F
Product: CC(C)(C)C(F)/C=C/F
Reaction energy: +7.1 ± 0.6 kcal/mol
Barrier: 65.6 ± 0.6 kcal/mol

Reactant: CC(C)(C)/C=C/C(F)F
Product: CC(C)(C)[C@H]1[C@H](F)[C@@H]1F
Reaction energy: +22.8 ± 0.6 kcal/mol
Barrier: 78.5 ± 2.1 kcal/mol

Reactant: CC(C)(C)/C=C/C(F)F
Product: CC(C)(C)C=C=CF.F
Reaction energy: +35.2 ± 0.6 kcal/mol
Barrier: 80.5 ± 0.6 kcal/mol

Reactant: CC(C)(C)/C=C/C(F)F
Product: CC1(C)CC1CC(F)F
Reaction energy: +5.3 ± 0.6 kcal/mol
Barrier: 85.7 ± 2.1 kcal/mol

Reactant: COC(=O)CC(CN)CC#N
Product: COC(=O)CC1CNC(=N)C1
Reaction energy: -5.1 ± 0.8 kcal/mol
Barrier: 68.1 ± 0.8 kcal/mol

Reactant: COC(=O)CC(CN)CC#N
Product: CO[C@@]1(O)C[C@H](CN)C=C=N1
Reaction energy: +65.8 ± 0.8 kcal/mol
Barrier: 72.4 ± 0.8 kcal/mol

Reactant: COC(=O)CC(CN)CC#N
Product: COC(=O)NCC(C)CC#N
Reaction energy: -9.2 ± 0.8 kcal/mol
Barrier: 84.5 ± 0.8 kcal/mol